Loss of nitrogen: 10 computed examples (gas phase, no zero-point energy; products apart; closed-shell steps only)

(barrier, reaction energy; kJ/mol)
COCCCCC(=O)N=[N+]=[N-]>>COCCCCN=C=O.N#N  113 ± 3  -219 ± 3
CCCCC(=O)N=[N+]=[N-]>>CCCCN=C=O.N#N  114 ± 3  -220 ± 3
CN(C)CCCCC(=O)N=[N+]=[N-]>>CN(C)CCCCN=C=O.N#N  117 ± 4  -219 ± 4
[N-]=[N+]=NC(=O)CCCCC=O>>N#N.O=C=NCCCCC=O  120 ± 3  -218 ± 3
CSCCCCC=[N+]=[N-]>>C=CCCCSC.N#N  141 ± 3  -196 ± 3
[N-]=[N+]=NCCCCC1CC1>>N#N.N=CCCCC1CC1  176 ± 9  -215 ± 3
[N-]=[N+]=NCCCCCO>>N#N.N=CCCCCO  179 ± 9  -224 ± 3
[N-]=[N+]=NCCCCC1CC1>>C1CC1CCC1CN1.N#N  181 ± 9  -149 ± 3
[N-]=[N+]=NCCCCCO>>C=NCCCCO.N#N  185 ± 9  -197 ± 3
N=N[C@@]1(O)CC[C@H]1O[C@@H]1CO1>>C[C@@]1(O)C[C@H]1O[C@@H]1CO1.N#N  353 ± 9  -170 ± 3